Lowest calculated barriers found (gas phase, electronic energies; products apart; from a machine-learned potential, ±2 kJ/mol)

reactant: COC(=O)COC[SiH3]
product: COC1COC[SiH2]O1
barrier: 183 kJ/mol
reaction energy: -90 kJ/mol

reactant: COC(=O)COC[SiH3]
product: CO[SiH2]COCC=O
barrier: 209 kJ/mol
reaction energy: -49 kJ/mol

reactant: COC(=O)COC[SiH3]
product: COC(=O)CO[SiH2]C
barrier: 263 kJ/mol
reaction energy: -198 kJ/mol

reactant: COC(=O)COC[SiH3]
product: C=C(O)OC.O=C[SiH3]
barrier: 280 kJ/mol
reaction energy: 136 kJ/mol

reactant: COC(=O)COC[SiH3]
product: COC1(O)COC[SiH2]1
barrier: 334 kJ/mol
reaction energy: 41 kJ/mol